Calculated reaction energies (electronic energies, gas phase; relative to separate molecules; products apart, ions in contact; closed-shell steps only)

reaction, reaction energy (kJ/mol)
CN(OS)ONN >> CN([O-])OS.N=[NH2+]  61 ± 9
CN(OS)ONN >> C=NONN.OS  -69 ± 2
CCC1(ON)CC(=O)O1 >> C=C(CC)ON.O=C=O  -21 ± 3
CCC1(ON)CC(=O)O1 >> CCC(=O)CC(=O)[NH2+][O-]  77 ± 3
C=C(ON)C(C)(NC)C(C)C >> C.C=C(ON)/C(=N\C)C(C)C  49 ± 3
COC=C=NC(C)F >> C=CF.COCC#N  -6 ± 2
COC=C=NC(C)F >> C=CN=C=COC.F  73 ± 2
COC=C=NC(C)F >> C/C=N/C#COC.F  112 ± 2
COC=C=NC(C)F >> C#C/N=C(\C)F.CO  59 ± 2
C[C@@H]1N[C@@H](S)[C@@H](C)[Si@@H]1F >> C[C@@H]1[NH2+][C@@H]([S-])[C@@H](C)[Si@@H]1F  57 ± 3
C=C=C1C(Cl)=NB(C)C1(C)O >> CC#C/C(Cl)=N\B(C)C(C)=O  -3 ± 3
C=C=C1C(Cl)=NB(C)C1(C)O >> C=C/C(C(C)=O)=C(Cl)/N=B/C  -70 ± 3
C=C=C1C(Cl)=NB(C)C1(C)O >> C#CC1=C(Cl)NB(C)C1(C)O  -47 ± 3
C=C=C1C(Cl)=NB(C)C1(C)O >> CB1N=C(Cl)C2=CCOC12C  -42 ± 3
C#CC(=O)C=S.C=C(CS)OC >> COC1(CS)CC=C=C(C=S)O1  -49 ± 4
COCCCC=N >> C=CN.C=COC  89 ± 2
COCCCC=N >> C=CCOC.C=N  125 ± 2
COCCCC=N >> COCC/C=C/N  6 ± 2
COCCCC=N >> C.N=CCCC=O  -13 ± 2
COCCCC=N >> C#N.CCCOC  33 ± 2